Computed reactions, easiest found (gas phase, no zero-point energy; reactants and products apart)

reaction, barrier, reaction energy (kcal/mol)
C/C(O)=C1/CP1.C=C(NO)SN >> C/C(=[NH+]\[O-])SN.C/C(O)=C1/CP1  14.8 ± 0.8  -4.7 ± 0.8
C/C(O)=C1/CP1.C=C(NO)SN >> C/C(=[NH+]/[O-])SN.CC(=O)C1CP1  22.0 ± 1.0  -24.1 ± 0.8
C1=CCC=C1.CN(C)C#N >> CN(C)C1=N[C@H]2C=C[C@@H]1C2  25.0 ± 0.7  -12.5 ± 0.7
C1=CCC=C1.CN(C)C#N >> CN(C#N)CC1C=CCC1  48.4 ± 2.1  -20.6 ± 0.7
C1=CCC=C1.CN(C)C#N >> CN(C)[C@H]1C=C[C@@H](C#N)C1  53.1 ± 0.7  -20.5 ± 0.7
C1=CCC=C1.CN(C)C#N >> CN(C)C1=N[C@H]2[C@H]3C[C@@H]1[C@H]32  61.5 ± 2.1  +4.6 ± 0.7
C1=CCC=C1.CN(C)C#N >> CN(C)C(=N)C1C=C=CC1  89.4 ± 0.8  +48.2 ± 2.1
CC(C)C#N.Cl >> CC(C)C(=N)Cl  33.1 ± 0.4  -3.9 ± 0.4
CC(C)C#N.Cl >> CCC#N.CCl  95.2 ± 0.4  +7.2 ± 0.4
CC(C)C#N.Cl >> CCC.N#CCl  97.8 ± 2.0  +21.0 ± 0.4
C#[N+][O-].N#Cc1ccncc1 >> c1cc(-c2ncno2)ccn1  14.3 ± 0.8  -55.7 ± 0.8
C#[N+][O-].N#Cc1ccncc1 >> N#CC1=CC=N[C@H]2ON=C[C@@H]12  21.5 ± 0.8  -13.9 ± 0.8
C#[N+][O-].N#Cc1ccncc1 >> N#Cc1ccncc1.[C-]#[N+]O  52.2 ± 0.8  +14.7 ± 0.8
C#[N+][O-].N#Cc1ccncc1 >> [CH]N(O)c1cc(C#N)ccn1  80.6 ± 0.8  +6.2 ± 0.8